Calculated barriers for different R in [R]CN[O-] (dissociation) (electronic energies, gas phase; products in contact; lowest routes found)

R = formyl: O=CCN[O-] → C=C[O-].N=O

| R | barrier (eV) | reaction energy (eV) |
|---|---|---|
| carboxy | 0.53 ± 0.02 | 0.33 ± 0.09 |
| formyl | 0.62 ± 0.02 | 0.29 ± 0.09 |
| acetyl | 0.63 ± 0.02 | 0.41 ± 0.09 |
| nitro | 0.65 ± 0.02 | 0.40 ± 0.09 |
| ethynyl | 0.85 ± 0.02 | 0.77 ± 0.09 |
| chloro | 1.82 ± 0.09 | 1.64 ± 0.09 |
| acetamido | 1.93 ± 0.09 | 1.58 ± 0.09 |
| acetoxy | 2.02 ± 0.02 | 1.83 ± 0.09 |